Lowest calculated barriers found (electronic energies, gas phase; reactants and products apart; ±0.6 kcal/mol)

reactant: Br.O=C(F)CCO
product: F.O=C(Br)CCO
barrier: 27.5 kcal/mol
reaction energy: 2.4 kcal/mol

reactant: Br.O=C(F)CCO
product: OCCC(O)(F)Br
barrier: 35.0 kcal/mol
reaction energy: 2.4 kcal/mol


reactant: Br.C=CCCC(=O)F
product: C=CCCC(=O)Br.F
barrier: 25.3 kcal/mol
reaction energy: 1.9 kcal/mol

reactant: Br.C=CCCC(=O)F
product: C=CCCC(O)(F)Br
barrier: 32.3 kcal/mol
reaction energy: -0.2 kcal/mol

reactant: Br.C=CCCC(=O)F
product: O=C(F)CCCCBr
barrier: 36.9 kcal/mol
reaction energy: -21.8 kcal/mol

reactant: Br.C=CCCC(=O)F
product: O[C@@]1(F)CC[C@@H](Br)C1
barrier: 37.3 kcal/mol
reaction energy: -17.0 kcal/mol

reactant: Br.C=CCCC(=O)F
product: Br.OC1(F)CC=CC1
barrier: 43.9 kcal/mol
reaction energy: 2.9 kcal/mol


reactant: Br.CC(=O)CCC(=O)F
product: CC(=O)CCC(=O)Br.F
barrier: 25.6 kcal/mol
reaction energy: 2.0 kcal/mol

reactant: Br.CC(=O)CCC(=O)F
product: C.O=C(F)CCC(=O)Br
barrier: 52.9 kcal/mol
reaction energy: -1.8 kcal/mol

reactant: Br.CC(=O)CCC(=O)F
product: CC(=O)Br.CCC(=O)F
barrier: 53.6 kcal/mol
reaction energy: -1.0 kcal/mol